Isomers, calculated energies in kcal/mol (electronic energies, gas phase; best shapes found; from a machine-learned potential)

NC(=O)CC(=O)C(=O)O < N=C(O)CC(=O)C(=O)O < N=C1CC(=O)C(O)(O)O1 < NC(=O)CC1(O)OC1=O
0.0, 15.1 ± 0.6, 21.6 ± 0.6, 24.9 ± 0.6

---

C[C@@]1(O)CSN[C@H](S)C1 < C[C@@](O)(C=S)C[C@H](N)S < C[C@@]1(O)CS[NH2+][C@H]([S-])C1
0.0, 9.2 ± 0.6, 20.8 ± 0.6

---

[S-]C1=C=[N+]=C(Cl)CNC1 < S=C=C=NC1(Cl)CNC1 < C=[NH+]C/C(Cl)=N\C#C[S-] < C=[NH+]C/C(Cl)=N/C#C[S-]
0.0, 3.8 ± 2.1, 9.4 ± 2.1, 25.1 ± 2.1

---

CC1=NCC(C=O)(NS)S1 < CC(=S)NC/C(C=O)=[NH+]\[S-] < C/C(S)=N/C/C(C=O)=N\S < C[C@@]12N=C[C@@](NS)(S1)[C@@H]2O < C=NC1(C)OC=C(NS)S1
0.0, 3.1 ± 0.7, 15.3 ± 0.7, 28.2 ± 0.7, 28.4 ± 0.7

---

CC#C/C(S)=C/CC < CC=C=C(S)/C=C/C < C/C=C1/S/C1=C\CC < CC=C=C(S)C1CC1
0.0, 0.6 ± 0.6, 1.2 ± 0.6, 10.6 ± 0.6

---

CC(=O)CCC(=O)C(=O)O < CC(=O)C/C=C(\O)C(=O)O < CC(=O)CCC1(O)OC1=O
0.0, 5.8 ± 0.4, 29.9 ± 0.4